Easiest computed reactions found for O/C=C/B(O)O, by partner (gas phase, no zero-point energy; relative to separate molecules; products apart, ions in contact; machine-learned potential, ±0.5 kcal/mol)

| partner | products | barrier (kcal/mol) | reaction energy (kcal/mol) |
|---|---|---|---|
| hydrogen bromide | OB(O)CC=[OH+].[Br-] | 19 | 18 |
| methyl vinyl ether | CO[C@@H](C)[C@@H](C=O)B(O)O | 25 | -23 |
| hydrogen cyanide | N=CC(C=O)B(O)O | 27 | -13 |
| pyrrole | OB(O)[C@@H]1[C@@H](O)[C@H]2C=C[C@@H]1N2 | 32 | 0 |
| silane | O/C=C/B(O)O[SiH3].[H][H] | 42 | -16 |
| phosphine | OB(O)/C=C/O[PH4] | 47 | 17 |